Computed reactions and their energies (electronic energies, gas phase; reactants and products apart; closed-shell steps only)

C=C1[C@H]2C=C[C@@H]12.CC(=S)/N=C\N
- C=C1[C@@H]2[C@@H]3SC(C)=N[C@@H](N)[C@@H]3[C@H]12: energy change -177 ± 4 kJ/mol

O[C@@H]1C[C@]1(F)Cl
- C=C(F)C=O.Cl: energy change -23 ± 2 kJ/mol
- C=C(Cl)C(O)F: energy change -83 ± 2 kJ/mol
- F.OC1C=C1Cl: energy change 127 ± 2 kJ/mol
- F.OC1=C(Cl)C1: energy change 143 ± 2 kJ/mol

C=C(C)C(C=N)COCO
- C=C(C)C(C=N)CO.C=O: energy change 66 ± 3 kJ/mol
- C=C1C[C@@H](N)[C@H]1COCO: energy change 23 ± 3 kJ/mol
- C=C(C)/C(=C/N)COCO: energy change -18 ± 3 kJ/mol
- CC1CNC=C1COCO: energy change -41 ± 3 kJ/mol
- C=C1CNCC1COCO: energy change -23 ± 3 kJ/mol
- C[C@@H]1COCOC[C@@H]1C=N: energy change -33 ± 3 kJ/mol
- C=C(C)CCOCOC=N: energy change -1 ± 3 kJ/mol

CC1=NCN2CC(=O)C12C
- C=C=O.CC1=NCN=C1C: energy change 29 ± 3 kJ/mol
- CC1=C(C)C(=O)CNC=N1: energy change -44 ± 3 kJ/mol
- CC1=C(C)C(=O)CN=CN1: energy change -55 ± 3 kJ/mol
- CC1=C(C)C(=O)C=NCN1: energy change -26 ± 3 kJ/mol
- C=C1C(C)=NCN1CC=O: energy change 0 ± 3 kJ/mol

O=C1C=C=NCS1
- C=S.N#CC=C=O: energy change 7 ± 2 kJ/mol
- C#CN=C.O=C=S: energy change 2 ± 2 kJ/mol
- N=C(C=S)C=C=O: energy change -69 ± 2 kJ/mol
- OC1=C=C=NCS1: energy change 130 ± 2 kJ/mol

O=C=C(F)C(O)=S
- O=C1SC(O)=C1F: energy change -1 ± 2 kJ/mol
- O=C(O)C(F)=C=S: energy change -26 ± 2 kJ/mol
- O=C=C(F)C(=O)S: energy change 1 ± 2 kJ/mol
- O=C=S.OC#CF: energy change 139 ± 2 kJ/mol
- O=C=CF.O=C=S: energy change -9 ± 2 kJ/mol

C=C(CC)C(CC)NN
- CC[C@@H]1N(N)[C@]1(C)CC: energy change 23 ± 3 kJ/mol
- CC[C@@H]1N(N)[C@@]1(C)CC: energy change 25 ± 3 kJ/mol
- CC[C@@H](NN)[C@H]1C[C@H]1C: energy change 39 ± 3 kJ/mol
- CC[C@@H]1CCC[C@H]1NN: energy change -60 ± 3 kJ/mol

BNCC(=C=O)CC
- CCC1CNBC1=O: energy change -96 ± 2 kJ/mol
- B=N.C=C(C=O)CC: energy change 62 ± 2 kJ/mol
- BN=C.CCC#CO: energy change 257 ± 2 kJ/mol
- BN1CC(CC)C1=O: energy change -46 ± 2 kJ/mol
- BN=C.CCC=C=O: energy change 133 ± 2 kJ/mol
- BNCC#CO.C=C: energy change 243 ± 2 kJ/mol

CN1C=NO1.S=CNS
- CN1ONC1S/C=N\S: energy change -4 ± 3 kJ/mol

C=CCC(N)OCC
- C=CCC=N.CCO: energy change 75 ± 2 kJ/mol
- C=C/C=C/N.CCO: energy change 59 ± 2 kJ/mol
- C=C.C=CCC(N)O: energy change 73 ± 2 kJ/mol
- CCO[C@@H]1C[C@@H](C)N1: energy change 28 ± 2 kJ/mol
- CCOC1CCCN1: energy change -43 ± 2 kJ/mol

C=C(S)C1(F)CP1
- FC1=C(S)CPC1: energy change -104 ± 2 kJ/mol
- C=C1SC1(F)CP: energy change 20 ± 2 kJ/mol
- C/C(S)=C(/F)C=P: energy change -33 ± 2 kJ/mol
- CC(=S)C1(F)CP1: energy change -31 ± 2 kJ/mol
- C=C(S)C1=PC1.F: energy change 54 ± 2 kJ/mol
- C=C(S)C(=C)PF: energy change -98 ± 2 kJ/mol
- C=C(S)C1=[PH]=C1.F: energy change 91 ± 2 kJ/mol

CCCC(C)C#CSC
- C=CC.CC=C=CSC: energy change 98 ± 3 kJ/mol
- CS[C][C@@H]1CCC[C@H]1C: energy change 68 ± 3 kJ/mol
- CCCC(C)C1=C(C)S1: energy change 29 ± 3 kJ/mol
- C#CSC.C=CCCC: energy change 123 ± 3 kJ/mol
- C#CSC.C/C=C/CC: energy change 114 ± 3 kJ/mol